Reactions found by calculation (gas phase, electronic energies; products apart; machine-learned potential)

CC(N(C#[C:2]S)N(C)C)=[NH:1] → Cc1[n+](N(C)C)[c-][c:2](S)[nH:1]1 (ring closure (ring of 5)): formed N1–C2; ΔE -11.0 ± 0.7 kcal/mol   Ea = 14.5 ± 0.7 kcal/mol

CC(=N)[N:1](C#[C:2]S)[N:3](C)[CH3:4] → CC(=N)[N:1]=C=[CH:2]S.C[N:3]=[CH2:4] (fragmentation): broken N1–N3, C4–H5; formed C2–H5; ΔE -11.4 ± 0.7 kcal/mol   Ea = 37.8 ± 0.7 kcal/mol

CC(=N)N(C#[C:1][SH:2])N(C)C → CC(=N)[N+](=C=[CH:1][S-:2])N(C)C ([1,2] hydrogen shift): broken S2–H3; formed C1–H3; ΔE 7.5 ± 0.7 kcal/mol   Ea = 40.5 ± 0.7 kcal/mol

CN(C)N(C#[C:2]S)C(=N)[CH3:1] → CN(C)N1[C][CH:2](S)[CH2:1]C1=N (rearrangement): broken C1–H3; formed C1–C2, C2–H3; ΔE -5.1 ± 0.7 kcal/mol   Ea = 55.3 ± 0.7 kcal/mol

---

CC([CH2:3][NH:2][CH2:1]C)=[C:4]=N → CC(=[CH2:3])[CH:4]=N.C[CH:1]=[NH:2] (fragmentation): broken C1–H5, N2–C3; formed C4–H5; ΔE 1.0 ± 0.6 kcal/mol   Ea = 42.6 ± 0.6 kcal/mol

CC[NH:1][CH2:2][C:3](C)=C=[NH:4] → CC[N:1]=[CH2:2].C[C:3]#C[NH2:4] (fragmentation): broken N1–H5, C2–C3; formed N4–H5; ΔE 30.9 ± 0.6 kcal/mol   Ea = 48.8 ± 0.6 kcal/mol

CC[NH:1]C[C:2](C)=[C:3]=N → CC[N:1]1C[C:2]1(C)[CH:3]=N (rearrangement): broken N1–H4; formed N1–C2, C3–H4; ΔE 0.9 ± 0.6 kcal/mol   Ea = 60.1 ± 2.1 kcal/mol

CCNC[C:1](C)=[C:2]=[NH:3] → CCNC[C:1]1(C)[CH:2]=[N:3]1 (rearrangement): broken N3–H4; formed C1–N3, C2–H4; ΔE 14.6 ± 0.6 kcal/mol   Ea = 66.8 ± 0.6 kcal/mol

CC[NH:1]C[C:2](C)=[C:3]=N → CC[N:1]1C[CH:2](C)[C:3]1=N (rearrangement): broken N1–H4; formed N1–C3, C2–H4; ΔE -16.4 ± 0.6 kcal/mol   Ea = 67.2 ± 0.6 kcal/mol